[R]C#N with vinyl alcohol (addition): computed barriers for 22 substituents R (gas phase, no zero-point energy; relative to separate molecules; lowest routes found; machine-learned potential, ±0.6 kcal/mol)

R = ethyl: C=CO.CCC#N → CCC(=N)CC=O

barrier, reaction energy (kcal/mol)
methoxy: 16, -35
hydroxy: 16, -36
trifluoromethyl: 17, -26
acetoxy: 18, -33
acetyl: 18, -22
carboxy: 19, -25
bromo: 19, -28
amino: 19, -27
methylthio: 19, -21
mercapto: 20, -21
dimethylamino: 22, -25
aminomethyl: 23, -16
H: 23, -16
cyclopropyl: 23, -14
ethyl: 23, -13
4-pyridyl: 24, -16
benzyl: 24, -16
4-chlorophenyl: 24, -15
4-methoxyphenyl: 24, -14
phenyl: 25, -14
silyl: 26, -5
dihydroxyboryl: 27, -10